Ring opening, calculated barrier and reaction energy (electronic energies, gas phase; from a machine-learned potential)

(barrier, reaction energy; eV)
Br/C=C1/OCS1 → C=[S+]/C([O-])=C\Br: 1.84 ± 0.02, +0.80 ± 0.02
CC1=CCC1/C(C#N)=N/O → C=C/C(C)=C/C(C#N)=N/O: 1.46 ± 0.03, -0.39 ± 0.03
O=C1C=NC1=S → C#[N+]C([S-])=C=O: 1.98 ± 0.09, +1.64 ± 0.09
COC1=CC(C)O1 → C/C=C/C(=O)OC: 0.88 ± 0.01, -1.76 ± 0.01
CNC1(C)SSN=C1C → CN/C(C)=C(\C)N=S=S: 1.11 ± 0.03, +0.80 ± 0.03
NC1(N)O[SiH2]1 → NC(=[NH2+])O[SiH2-]: 0.63 ± 0.02, -0.07 ± 0.02
C#CC1(CC)CN1 → C#C[C-](CC)[NH+]=C: 1.94 ± 0.02, +0.60 ± 0.02
CCC1=C(O)NN1 → CCC(=N)C(=N)O: 1.06 ± 0.02, -2.37 ± 0.02
NN1C[C@]12C=C[C@H]2Cl → NN1C/C1=C\C=C\Cl: 1.53 ± 0.03, -0.02 ± 0.02
CCCN1C=C(SC)C1(C)C → CCC/N=C\C(SC)=C(C)C: 1.79 ± 0.03, -0.61 ± 0.03
CNN1C=C(O)C1 → C=C(O)/C=N/NC: 0.85 ± 0.02, -1.45 ± 0.02
FC1=CNCN1 → C=[NH+][CH-]C(=N)F: 1.71 ± 0.02, +0.46 ± 0.02
CC1=C(N)SC1(C)O → C/C(O)=C(/C)C(N)=S: 0.61 ± 0.03, -0.59 ± 0.02
C#C[C@]1(N=C)O[C@H]1C → C#C[C-](N=C)/[O+]=C\C: 1.99 ± 0.09, +1.40 ± 0.09